Calculated reaction energies (gas phase, no zero-point energy; products apart; closed-shell steps only; ±3 kJ/mol)

product, reaction energy (kJ/mol)

# CC(=O)Cc1cc(CO)n[nH]1
CC(=O)CC1C=C(CO)N=N1	118
C.O=C=Cc1cc(CO)n[nH]1	113
C=C=O.Cc1cc(CO)n[nH]1	118
CC(=O)C[C@H]1NN=C2CO[C@@H]21	242

* * *

# CCc1cc(S(C)(=O)=O)n[nH]1
C=S(=O)(O)c1cc(CC)[nH]n1	196

* * *

# C=C(O)C(=S)CC
CCC1(S)CC1=O	97
C=C1OC1(S)CC	123
C/C=C(\S)C(C)=O	-31
C/C=C(/S)C(C)=O	-6
C=C(O)/C(S)=C/C	29

* * *

# COP(C)C1(Br)CCNOC1
Br.COP(C)C1=CONCC1	63
Br.COP(C)C1=CCNOC1	91
COP(C)C(Br)(CO)CC=N	-96
COP(C)[C@]1(Br)CO[C@@H](N)C1	-146

* * *

# CC(C)(C)c1cc(O)n[nH]1
CC(C)(C)c1cc(O)[nH]n1	16
CC(C)(C)C1C=C(O)N=N1	110
CC(C)(C)C1=[NH+]N=C([O-])C1	94

* * *

# CC(O)=C=C(C)OC#N
CC#CC(C)=O.N#CO	28
CC(=O)/C=C(\C)OC#N	-98